Computed barriers for different R in [R]C1CO1 with hydrogen cyanide (gas phase, no zero-point energy; relative to separate molecules; closed-shell steps only; lowest routes found)

R = cyclobutyl: C#N.C1CC(C2CO2)C1 → N#CCC(O)C1CCC1

barrier, reaction energy (kcal/mol)
- trifluoromethoxy  64.3 ± 0.7  -45.3 ± 0.7
- hydroxymethyl  60.8 ± 0.5  -43.9 ± 0.5
- cyclobutyl  57.6 ± 0.6  -43.3 ± 0.6
- chloromethyl  58.8 ± 0.5  -44.4 ± 0.5
- cyanomethyl  60.5 ± 0.6  -43.6 ± 0.6
- 2-hydroxyethyl  57.6 ± 0.6  -43.5 ± 0.6
- 4-pyridyl  62.4 ± 0.8  -41.3 ± 0.8
- fluoro  63.2 ± 0.4  -46.8 ± 0.4
- isopropyl  57.4 ± 0.6  -42.8 ± 0.6
- H  59.0 ± 0.3  -44.0 ± 0.3